Addition, calculated (gas phase, no zero-point energy; relative to separate molecules; closed-shell steps only)

(barrier; kcal/mol)
C=C(S)NN.S=C(Br)C1CP1 → NNC(=S)C[C@@](S)(Br)[C@@H]1CP1: 8 ± 1
CC(=O)O.CP(C)C1=CCC1 → CC(=O)OC1(P(C)C)CCC1: 30 ± 1
C1=CCC1.Oc1ccccc1 → O=C1C=CC=CC1C1CCC1: 32 ± 1
CS.O=[N+]([O-])C1=CCC1 → CS[N+]([O-])(O)C1=CCC1: 36 ± 1
BrC1=CCC1.C1=CCC=C1 → Br[C@@]1([C@@H]2C=CCC2)C=CC1: 38 ± 1
CNB(C)CO.CS/C=C\NN → CNB(C)COC(CSC)NN: 39 ± 1
C1=C(C2CCC2)CC1.C=COC → COCCC1(C2CCC2)C=CC1: 41 ± 1
C1=C(C2CCC2)CC1.S → SC1(C2CCC2)CCC1: 42 ± 1
C=CC(C)NS.N#CCCP → C/C(=C/CC(=N)CCP)NS: 42 ± 1
C#N.Fc1ccc(C2=CCC2)cc1 → C=NC1CC=C1c1ccc(F)cc1: 45 ± 1
O=C(O)CC1=CCC1.c1c[nH]cn1 → O=C(O)CC1=CC[C@@H]1[C@H]1CN=CN1: 46 ± 1
FC(F)C1=CCC1.NO → NO[C@@H]1CC[C@H]1C(F)F: 51 ± 1
C1=CCC=C1.FC(F)C1=CCC1 → FC(F)C1=C[C@@H]([C@H]2C=CCC2)C1: 54 ± 2
CSC1=CCC1.Nc1ccccc1 → CS[C@@]1([C@@H]2C=C(N)C=CC2)C=CC1: 57 ± 1
C1=CCC=C1.CC(=O)NC1=CCC1 → CC(=O)N(C1=CCC1)C1CC=CC1: 62 ± 1